[1,3] hydrogen shift, calculated (gas phase, electronic energies; closed-shell steps only; from a machine-learned potential, ±0.5 kcal/mol)

barrier, reaction energy in kcal/mol
- CC(C)CC(=[NH2+])C(F)F → CC(C)/C=C(/[NH3+])C(F)F: 77.5, 6.7
- CC(=[NH2+])C(C)=O → C=C(O)C(C)=[NH2+]: 71.1, -2.1
- OB1CCCC1=S → OB1CCC=C1S: 60.9, -3.8
- CS(=O)CC=[NH2+] → C[S+](O)/C=C\N: 36.4, -2.2